Computed reactions and their energies (electronic energies, gas phase; products apart; closed-shell steps only; ±0.6 kcal/mol)

{
  "reactant": "CSCNC(=O)C(N)Cl",
  "reactions_kcal_mol": [
    {
      "product": "CSCNC(=O)C=N.Cl",
      "reaction_energy": 15.1,
      "type": "loss of hydrogen chloride"
    },
    {
      "product": "C=NC(=O)C(N)Cl.CS",
      "reaction_energy": 33.0,
      "type": "loss of methanethiol"
    },
    {
      "product": "CSC/N=C(/O)C(N)Cl",
      "reaction_energy": 16.8,
      "type": "[1,3] hydrogen shift"
    },
    {
      "product": "CSCN/C(O)=C(\\N)Cl",
      "reaction_energy": 22.6,
      "type": "[1,3] hydrogen shift"
    },
    {
      "product": "CSCN=C=O.NCCl",
      "reaction_energy": 19.2
    }
  ]
}
{
  "reactant": "CC(=O)OC(N)C(=O)NCC(F)F",
  "reactions_kcal_mol": [
    {
      "product": "CC(=O)O.N=CC(=O)NCC(F)F",
      "reaction_energy": 13.3,
      "type": "loss of acetic acid"
    },
    {
      "product": "C[C@]1(O)O[C@H](N)C(=O)N1CC(F)F",
      "reaction_energy": 6.8
    },
    {
      "product": "CC(=O)O[C@H]1N[C@]1(O)NCC(F)F",
      "reaction_energy": 39.9
    },
    {
      "product": "C=C1O[C@H](N)[C@@](O)(NCC(F)F)O1",
      "reaction_energy": 33.4
    },
    {
      "product": "C=C(O)OC(N)C(=O)NCC(F)F",
      "reaction_energy": 25.9,
      "type": "[1,3] hydrogen shift"
    }
  ]
}
{
  "reactant": "CC#CCNC(=O)[C@H](N)[C@@H]1CO1",
  "reactions_kcal_mol": [
    {
      "product": "CC#CCN=C=O.N/C=C\\CO",
      "reaction_energy": 6.2
    },
    {
      "product": "C/C=C1\\CN1C(=O)[C@H](N)[C@@H]1CO1",
      "reaction_energy": 16.8
    },
    {
      "product": "CC#CC[NH2+]/C([O-])=C(/N)C1CO1",
      "reaction_energy": 38.2,
      "type": "[1,3] hydrogen shift"
    },
    {
      "product": "CC#CCN=C=O.NCC1CO1",
      "reaction_energy": 22.1
    },
    {
      "product": "CC1=C=CN[C@@]1(O)[C@H](N)[C@@H]1CO1",
      "reaction_energy": 44.8
    }
  ]
}
{
  "reactant": "CCCNC(=O)CN",
  "reactions_kcal_mol": [
    {
      "product": "C=CC.N=C(O)CN",
      "reaction_energy": 31.9,
      "type": "loss of propene"
    },
    {
      "product": "CCCOC(=N)CN",
      "reaction_energy": 17.0,
      "type": "[1,3] shift of a group"
    },
    {
      "product": "CCC[NH2+]/C([O-])=C/N",
      "reaction_energy": 44.8,
      "type": "[1,3] hydrogen shift"
    },
    {
      "product": "C=CC.NCC(N)=O",
      "reaction_energy": 19.8,
      "type": "loss of propene"
    },
    {
      "product": "CCCN=C=O.CN",
      "reaction_energy": 21.3,
      "type": "loss of methylamine"
    }
  ]
}
{
  "reactant": "NC(F)C(=O)NCCc1ccccc1",
  "reactions_kcal_mol": [
    {
      "product": "F.[NH2+]=C/C([O-])=N/CCc1ccccc1",
      "reaction_energy": 42.1,
      "type": "loss of hydrogen fluoride"
    },
    {
      "product": "N/C(F)=C(/O)NCCc1ccccc1",
      "reaction_energy": 28.8,
      "type": "[1,3] hydrogen shift"
    },
    {
      "product": "C=C1C=CC=CC1.C=NC(=O)C(N)F",
      "reaction_energy": 66.8
    }
  ]
}
{
  "reactant": "CNC(=O)C(N)CCl",
  "reactions_kcal_mol": [
    {
      "product": "C/N=C(/O)C(N)CCl",
      "reaction_energy": 18.0,
      "type": "[1,3] hydrogen shift"
    },
    {
      "product": "CNC(=O)CC=N.Cl",
      "reaction_energy": 16.3,
      "type": "loss of hydrogen chloride"
    },
    {
      "product": "C=C(N)C(=O)NC.Cl",
      "reaction_energy": 14.0,
      "type": "loss of hydrogen chloride"
    },
    {
      "product": "CN[C@]1(O)N[C@@H]1CCl",
      "reaction_energy": 38.4
    },
    {
      "product": "CN/C(O)=C(\\N)CCl",
      "reaction_energy": 25.2,
      "type": "[1,3] hydrogen shift"
    },
    {
      "product": "CN=C=O.NCCCl",
      "reaction_energy": 22.2
    }
  ]
}
{
  "reactant": "CCNC(=O)C(N)N",
  "reactions_kcal_mol": [
    {
      "product": "CC/N=C(/O)C(N)N",
      "reaction_energy": 18.8,
      "type": "[1,3] hydrogen shift"
    },
    {
      "product": "CCNC(=O)C=N.N",
      "reaction_energy": 17.1,
      "type": "loss of ammonia"
    },
    {
      "product": "CCN[C@]1(O)N[C@@H]1N",
      "reaction_energy": 39.1
    },
    {
      "product": "CCN[C@]1(O)N[C@H]1N",
      "reaction_energy": 39.5
    },
    {
      "product": "C=C.N=C(O)C(N)N",
      "reaction_energy": 36.4,
      "type": "loss of ethylene"
    },
    {
      "product": "CCNC(O)=C(N)N",
      "reaction_energy": 24.5,
      "type": "[1,3] hydrogen shift"
    },
    {
      "product": "CCOC(=N)C(N)N",
      "reaction_energy": 18.4,
      "type": "[1,3] shift of a group"
    }
  ]
}
{
  "reactant": "CNC(=O)C(N)COC",
  "reactions_kcal_mol": [
    {
      "product": "C/N=C(/O)C(N)COC",
      "reaction_energy": 18.1,
      "type": "[1,3] hydrogen shift"
    },
    {
      "product": "CN[C@]1(O)N[C@@H]1COC",
      "reaction_energy": 39.6
    },
    {
      "product": "CN/C(O)=C(\\N)COC",
      "reaction_energy": 26.6,
      "type": "[1,3] hydrogen shift"
    },
    {
      "product": "C=C(N)C(=O)NC.CO",
      "reaction_energy": 11.8,
      "type": "loss of methanol"
    },
    {
      "product": "C[NH2+][C@]1([O-])N[C@H]1COC",
      "reaction_energy": 60.5
    },
    {
      "product": "CN=C=O.COCCN",
      "reaction_energy": 22.1
    },
    {
      "product": "CNC(=O)CC(N)OC",
      "reaction_energy": -5.0
    }
  ]
}
{
  "reactant": "NC(S)C(=O)NC[SiH3]",
  "reactions_kcal_mol": [
    {
      "product": "[NH3+]C([S-])C(=O)NC[SiH3]",
      "reaction_energy": 12.7,
      "type": "[1,3] hydrogen shift"
    },
    {
      "product": "N[C@H](S)[C@@H]1NC[SiH2]O1",
      "reaction_energy": -15.8
    },
    {
      "product": "N=CC(=O)NC[SiH3].S",
      "reaction_energy": 17.1,
      "type": "loss of hydrogen sulfide"
    },
    {
      "product": "N/C(S)=C(/O)NC[SiH3]",
      "reaction_energy": 19.6,
      "type": "[1,3] hydrogen shift"
    },
    {
      "product": "CNC(=O)C(N)S[SiH3]",
      "reaction_energy": -18.4
    }
  ]
}
{
  "reactant": "NC(Cl)C(=O)NC[N+](=O)[O-]",
  "reactions_kcal_mol": [
    {
      "product": "C=NC(=O)C(N)Cl.O=NO",
      "reaction_energy": 26.5
    },
    {
      "product": "C=N.NC(Cl)C(=O)ON=O",
      "reaction_energy": 29.3
    },
    {
      "product": "NC(Cl)C(=O)NCON=O",
      "reaction_energy": 0.0,
      "type": "[1,2] shift of a group"
    },
    {
      "product": "NC(Cl)C(=O)N/C=[N+](\\[O-])O",
      "reaction_energy": 17.8,
      "type": "[1,3] hydrogen shift"
    }
  ]
}
{
  "reactant": "CC#CC(N)C(=O)NCC(F)F",
  "reactions_kcal_mol": [
    {
      "product": "CC=C=CN.O=C=NCC(F)F",
      "reaction_energy": 21.2
    },
    {
      "product": "CC#C/C(N)=C(\\O)NCC(F)F",
      "reaction_energy": 15.2,
      "type": "[1,3] hydrogen shift"
    },
    {
      "product": "C[C@H]1[C-]2[NH2+][C@H]2C(=O)N1CC(F)F",
      "reaction_energy": 34.7
    },
    {
      "product": "CC1C=C(N)C(=O)N1CC(F)F",
      "reaction_energy": -36.8
    },
    {
      "product": "C/C=C1/NC1C(=O)NCC(F)F",
      "reaction_energy": 7.0
    },
    {
      "product": "CC#CCN.O=C=NCC(F)F",
      "reaction_energy": 21.5
    }
  ]
}
{
  "reactant": "NCC(=O)NCC(N)=O",
  "reactions_kcal_mol": [
    {
      "product": "N=C(O)CNC(=O)CN",
      "reaction_energy": 11.4,
      "type": "[1,3] hydrogen shift"
    },
    {
      "product": "N=C1CNC(O)(CN)O1",
      "reaction_energy": 21.6
    },
    {
      "product": "NCC(=O)N/C=C(\\N)O",
      "reaction_energy": 21.3,
      "type": "[1,3] hydrogen shift"
    },
    {
      "product": "N/C=C(/O)NCC(N)=O",
      "reaction_energy": 24.9,
      "type": "[1,3] hydrogen shift"
    },
    {
      "product": "CN.NC(=O)CN=C=O",
      "reaction_energy": 22.3,
      "type": "loss of methylamine"
    }
  ]
}